[R]CN=C=N with methanethiolate (hydrogen transfer between molecules): computed barriers against R (electronic energies, gas phase; relative to the pair in contact; lowest routes found)

R = oxiranyl: C[S-].N=C=NCC1CO1 → CS.[N-]=C=NCC1CO1

barrier, kcal/mol
C[S-].N=C=NCC1CO1 → CS.[N-]=C=NCC1CO1: 0.3 ± 0.6
C[S-].N=C=NCCN → CS.[N-]=C=NCCN: 0.4 ± 0.6
CP(C)CN=C=N.C[S-] → CP(C)CN=C=[N-].CS: 0.6 ± 0.6
CCCN=C=N.C[S-] → CCCN=C=[N-].CS: 1.1 ± 0.6
CN=C=N.C[S-] → CN=C=[N-].CS: 1.3 ± 0.4
C[S-].N=C=NCc1ccc(N)cc1 → CS.[N-]=C=NCc1ccc(N)cc1: 1.4 ± 0.9
C[S-].N=C=NCC1CCC1 → CS.[N-]=C=NCC1CCC1: 1.6 ± 0.7